Loss of acetylene, calculated (gas phase, electronic energies; products apart; closed-shell steps only; ±0.7 kcal/mol)

barrier, reaction energy in kcal/mol
C=CSC(=C)SCCN>>C#C.CC(=S)SCCN  58.9  +25.5
C=CC(C=S)(CC)NCO>>C#C.CC/C(=C\S)NCO  63.3  +32.4
C=CC/C(=C(\C)F)C(C)C>>C#C.C=C(C(C)C)C(C)F  73.5  +39.9
C#CC(N)(C#N)CCC#N>>C#C.N#CCCC(=N)C#N  79.1  +18.0
C=CC(C)(N)C#N>>C#C.CC(N)=C=N  82.6  +67.7